Computed reactions, easiest found (electronic energies, gas phase; relative to the pair in contact; from a machine-learned potential, ±0.03 eV)

reaction, barrier, reaction energy (eV)
C#C/C=N/C.C=[N+]([O-])[O-]>>C[N-]C=C=CC[N+](=O)[O-],0.48,-0.50